Easiest reactions found, calculated (gas phase, electronic energies; reactants and products apart)

Reactions of C=C(/C(Br)=N\O)C(C)S
→ C/C(=C(/Br)N=O)C(C)S: ΔE 0.69 ± 0.03 eV, barrier 1.60 ± 0.03 eV  ([1,5] hydrogen shift)


Reactions of CC(S)SC=C=N
→ CC1S[S+]1/C=C/[NH-]: ΔE 0.65 ± 0.02 eV, barrier 1.46 ± 0.09 eV
→ CC1SCC(=N)S1: ΔE -1.36 ± 0.02 eV, barrier 1.57 ± 0.02 eV
→ CC1SC=C(N)S1: ΔE -1.14 ± 0.02 eV, barrier 1.84 ± 0.02 eV
→ CC=S.N=CC=S: ΔE 0.63 ± 0.02 eV, barrier 1.85 ± 0.02 eV
→ CC=S.N=C=CS: ΔE 0.99 ± 0.02 eV, barrier 1.86 ± 0.02 eV
→ C=CS.N=CC=S: ΔE 0.74 ± 0.02 eV, barrier 2.41 ± 0.02 eV
→ C[C@H](S)S[C@H]1C=N1: ΔE 0.79 ± 0.02 eV, barrier 2.77 ± 0.02 eV


Reactions of S=C=C1NCCS1
→ S=CC1=NCCS1: ΔE -0.89 ± 0.02 eV, barrier 2.05 ± 0.09 eV  ([1,3] hydrogen shift)
→ C=C.N=C1SC1=S: ΔE 1.27 ± 0.02 eV, barrier 2.39 ± 0.03 eV  (loss of ethylene)
→ C=NC(=C=S)SC: ΔE 0.41 ± 0.02 eV, barrier 4.36 ± 0.02 eV


Reactions of CN[C@H]1C[C@H](Br)S[C@@H]1Cl
→ Br.CN[C@H]1C=CS[C@@H]1Cl: ΔE 0.77 ± 0.03 eV, barrier 1.90 ± 0.03 eV  (loss of hydrogen bromide)
→ CN[C@@H]1[C@@H](Cl)SC[C@H]1Br: ΔE -0.05 ± 0.03 eV, barrier 3.05 ± 0.03 eV
→ CN[C@H](C=S)C[C@@H](Cl)Br: ΔE 0.83 ± 0.03 eV, barrier 3.12 ± 0.09 eV
→ CN[C@@H](/C=C/Br)[C@H](S)Cl: ΔE 0.89 ± 0.03 eV, barrier 3.32 ± 0.09 eV
→ CN/C(=C\Cl)CC(S)Br: ΔE 0.66 ± 0.03 eV, barrier 3.38 ± 0.09 eV
→ C/N=C/CC(Br)SCCl: ΔE 0.59 ± 0.03 eV, barrier 4.17 ± 0.03 eV


Reactions of C=C(C)/C=C/C(C=S)=C(\N)F
→ C=C(C)C/C=C(/C=S)C(=N)F: ΔE 0.14 ± 0.03 eV, barrier 1.30 ± 0.03 eV  ([1,5] hydrogen shift)


Reactions of C=C(O)C(N)=O.Nc1nc[nH]c1O
→ C[C@](O)(C(N)=O)[C@@]1(N)N=CNC1=O: ΔE -1.44 ± 0.04 eV, barrier 1.01 ± 0.04 eV  (addition)